Computed reactant, transition state and product (gas phase, electronic energies; machine-learned potential, ±0.02 eV)

CO/N=C/C1=NC1 → CO/N=C/C1=CN1 ([1,3] hydrogen shift)

Reactant (Å):
C -2.68 -0.83 -0.81
O -1.29 -1.13 -0.71
N -0.64 -0.06 -0.14
C 0.62 -0.28 -0.07
C 1.46 0.73 0.52
N 1.42 1.88 1.03
C 2.78 1.15 0.94
H -3.08 -0.60 0.18
H -2.84 0.01 -1.48
H -3.14 -1.73 -1.20
H 1.06 -1.21 -0.43
H 3.48 1.55 0.22
H 3.19 0.81 1.88

Transition state (Å), 2.68 eV above it:
C -2.68 -0.73 -0.57
O -1.30 -1.11 -0.56
N -0.54 -0.04 -0.19
C 0.70 -0.35 -0.14
C 1.65 0.68 0.23
N 1.50 1.89 0.64
C 3.06 0.78 0.49
H -3.00 -0.45 0.43
H -2.83 0.11 -1.25
H -3.22 -1.60 -0.91
H 1.05 -1.35 -0.38
H 2.70 2.12 0.66
H 3.25 0.33 1.48

Product (Å), at 1.28 eV:
C -2.62 -0.45 -0.89
O -1.34 -1.05 -0.69
N -0.50 -0.09 -0.16
C 0.67 -0.59 0.05
C 1.68 0.24 0.59
N 1.79 1.60 1.23
C 2.85 0.55 1.02
H -3.03 -0.10 0.06
H -2.55 0.37 -1.59
H -3.25 -1.24 -1.29
H 0.89 -1.63 -0.19
H 1.88 2.29 0.48
H 3.87 0.38 1.30

Changing bonds at start, saddle and product (Å; atoms numbered as listed): C7-H12 1.08, 1.40, 2.06; N6-H12 2.24, 1.22, 1.02